Computed activation energies (gas phase, no zero-point energy; closed-shell steps only; ±0.4 kcal/mol)

CC1(C)C[C@H](O)[C@]1(C)O
→ CC(C)(C)C(C)(O)C=O: barrier 74.2 kcal/mol